Calculated reactions, lowest barriers found (gas phase, no zero-point energy; reactants and products apart; closed-shell steps only; machine-learned potential)

**COC1CC1=O.CPC(O)(F)Cl**

| product | barrier (kcal/mol) | reaction energy (kcal/mol) | kind |
|---|---|---|---|
| CO[C@H]1C[C@@H]1OP(C)[C@](O)(F)Cl | 40.9 ± 0.8 | -40.3 ± 0.8 | addition |
| CO[C@H]1C[C@H]1OP(C)[C@](O)(F)Cl | 41.1 ± 0.9 | -43.1 ± 0.8 | addition |

**NN1CC1=S**

| product | barrier (kcal/mol) | reaction energy (kcal/mol) | kind |
|---|---|---|---|
| C=C([S-])N=[NH2+] | 10.1 ± 0.4 | -7.3 ± 0.4 | ring opening |
| C=C1SN1N | 22.8 ± 0.3 | 2.2 ± 0.4 | [1,3] shift of a group |
| N[N-]CC#[S+] | 30.5 ± 0.3 | 23.5 ± 2.0 | ring opening |
| N.S=C1C=N1 | 55.6 ± 0.3 | -1.1 ± 0.4 | loss of ammonia |

**C=C(C#N)OCNCC**

| product | barrier (kcal/mol) | reaction energy (kcal/mol) | kind |
|---|---|---|---|
| C=C=C=N.CCNC=O | 66.0 ± 0.6 | 27.9 ± 0.6 |  |
| C=C.C=C(C#N)OCN | 78.7 ± 0.6 | 20.2 ± 0.6 | loss of ethylene |
| C#CC#N.CCNCO | 79.1 ± 0.6 | 32.7 ± 0.6 |  |

**OC1(F)CCCS1**

| product | barrier (kcal/mol) | reaction energy (kcal/mol) | kind |
|---|---|---|---|
| F.O=C1CCCS1 | 32.7 ± 0.5 | -1.2 ± 0.5 | loss of hydrogen fluoride |
| O=C(F)CCCS | 41.0 ± 0.5 | -2.9 ± 0.5 |  |
| F.OC1=CCCS1 | 56.0 ± 0.5 | 19.3 ± 0.5 | loss of hydrogen fluoride |
| O/C(F)=C\CCS | 72.9 ± 0.5 | 19.1 ± 0.5 |  |
| C=CCC(O)(F)S | 78.3 ± 2.1 | 18.1 ± 0.5 |  |
| FC1=CCCS1.O | 80.0 ± 0.5 | 24.0 ± 0.5 | loss of water |
| CCCSC(=O)F | 84.9 ± 0.5 | -3.6 ± 0.5 |  |

**C[C@H]1C[C@H](P(C)N)[C@@]1(C)O**

| product | barrier (kcal/mol) | reaction energy (kcal/mol) | kind |
|---|---|---|---|
| CC(=O)C(C)CCP(C)N | 72.9 ± 0.7 | -14.3 ± 0.7 |  |
| CCCC(C(C)=O)P(C)N | 77.3 ± 0.7 | -14.5 ± 0.7 |  |
| C.C[C@H]1C[C@H](P(C)N)C1=O | 88.1 ± 0.7 | 5.5 ± 0.7 | loss of methane |

**C=C(Cl)C1(O)CCC1**

| product | barrier (kcal/mol) | reaction energy (kcal/mol) | kind |
|---|---|---|---|
| C=C1CCCC1=O.Cl | 61.9 ± 0.6 | -16.9 ± 0.6 | loss of hydrogen chloride |
| CC1(Cl)OC12CCC2 | 69.5 ± 0.6 | 5.7 ± 0.6 |  |
| C=C(Cl)C1=CCC1.O | 73.5 ± 0.6 | 13.7 ± 0.6 | loss of water |
| C=C(Cl)C(=O)CCC | 78.0 ± 0.6 | -16.2 ± 0.6 |  |
| C=CCl.O=C1CCC1 | 86.1 ± 0.6 | 13.1 ± 0.6 |  |

**CCCOC(Cl)OCN**

| product | barrier (kcal/mol) | reaction energy (kcal/mol) | kind |
|---|---|---|---|
| C=CC.NCOC(O)Cl | 70.0 ± 0.6 | 16.5 ± 0.6 | loss of propene |
| C=O.CCCOC(N)Cl | 86.9 ± 0.6 | 15.6 ± 0.6 | loss of formaldehyde |

**C/C([O-])=C/C(=O)CC1CO1**

| product | barrier (kcal/mol) | reaction energy (kcal/mol) | kind |
|---|---|---|---|
| CC(=O)[C@H]1C[C@@H]([O-])CC1=O | 34.2 ± 0.4 | -4.2 ± 0.4 | [1,5] shift of a group |
| CC(=O)[C@H]1C[C@H]([O-])CC1=O | 34.7 ± 0.4 | -4.7 ± 0.4 | [1,5] shift of a group |